[3,3] sigmatropic shift, calculated (electronic energies, gas phase; closed-shell steps only)

barrier, reaction energy in kcal/mol
C=CC1(C)OCC=NO1 | CC1=CCC(N=O)CO1 | 40.7 ± 0.6 | 3.4 ± 0.6
C=C(C)OC(CF)C(=C)C | CC(=O)CC/C(C)=C\CF | 37.5 ± 0.7 | -18.5 ± 0.7
C=C(COC)COC#N | C=C(CN=C=O)COC | 19.9 ± 0.6 | -24.8 ± 0.6
C#CN(NC)C(=C=C)CC | CCC#CCC=C=NNC | 25.9 ± 0.7 | -21.7 ± 0.7
O=CC(=O)OC#CF | O=C=COC(F)=C=O | 40.9 ± 0.6 | -0.1 ± 0.6
C/C=C(\C)C(=O)CC(C)=O | C=C(C)OC(C)C(C)=C=O | 42.5 ± 0.4 | 26.4 ± 0.4
C=C=C(C=N)OC#CCl | C=C=C=CNC(Cl)=C=O | 34.8 ± 0.6 | -28.6 ± 0.6
C=CC(=S)OC#CP | O=C=C(P)CC=C=S | 29.2 ± 0.6 | -25.6 ± 0.6
C=C=N[C@@](N)(OC=C)[C@@H](O)Br | C=C(CC=O)/N=C(/N)C(O)Br | 27.2 ± 0.8 | -28.7 ± 0.8
CC#CCS/N=C\O | C=C=C(C)C(O)N=S | 35.5 ± 0.6 | 24.1 ± 2.1